[R]CC(Cl)Br (loss of hydrogen chloride): calculated barriers against R (gas phase, electronic energies; products apart; closed-shell steps only; lowest routes found; ±0.5 kcal/mol)

R = phenyl: ClC(Br)Cc1ccccc1 → Br/C=C/c1ccccc1.Cl

| R | barrier relative to R = H (kcal/mol) | reaction energy (kcal/mol) |
|---|---|---|
| acetyl | -2 | 16 |
| phenyl | -2 | 15 |
| carboxy | -1 | 16 |
| H | 0 | 19 |
| fluoromethyl | 3 | 19 |
(R = H: 61 kcal/mol)